[R]C=CC(=O)OC with methanol (addition): calculated barriers against R (gas phase, electronic energies; relative to separate molecules; lowest routes found; machine-learned potential)

R = cyclobutyl: CO.COC(=O)/C=C/C1CCC1 → COC(=O)CC(OC)C1CCC1

| R | barrier (kcal/mol) | reaction energy (kcal/mol) |
|---|---|---|
| 2-oxopropyl | 38.4 ± 0.5 | -17.4 ± 0.5 |
| propargyl | 46.6 ± 0.5 | -17.2 ± 0.5 |
| methylthio | 43.5 ± 0.7 | -15.8 ± 0.7 |
| cyclobutyl | 46.2 ± 0.5 | -15.4 ± 0.5 |
| H | 42.0 ± 0.3 | -16.5 ± 0.3 |